Computed reactions, easiest found (electronic energies, gas phase; relative to separate molecules; products apart, ions in contact; closed-shell steps only)

CC1=C2C(F)=CC2C1
  C=C(C)C1=CC=C1F   barrier 26.9 ± 0.7 kcal/mol   energy change -7.1 ± 0.6 kcal/mol  (ring opening)
  CC1=C=C(F)C=CC1   barrier 27.4 ± 0.6 kcal/mol   energy change -26.3 ± 0.6 kcal/mol  (ring opening)
  CC1=CC2CC(F)=C12   barrier 38.9 ± 0.6 kcal/mol   energy change -2.1 ± 0.6 kcal/mol  ([1,5] hydrogen shift)
  C=C/C=C(/F)C#CC   barrier 48.3 ± 2.1 kcal/mol   energy change -37.1 ± 0.6 kcal/mol
  C=C1CC2CC(F)=C12   barrier 51.4 ± 0.6 kcal/mol   energy change -7.1 ± 0.6 kcal/mol  ([1,5] hydrogen shift)

* * *

C=C(O[C@H](C)NN)[C@@H](N)[SiH3]
  C=CNN.CC(=O)C(N)[SiH3]   barrier 37.2 ± 0.7 kcal/mol   energy change 3.2 ± 0.7 kcal/mol
  C[C@H](NN)O[C@@](C)([SiH3])C=N   barrier 76.2 ± 0.7 kcal/mol   energy change 0.1 ± 0.7 kcal/mol
  C#CC(N)[SiH3].CC(O)NN   barrier 83.7 ± 0.7 kcal/mol   energy change 30.6 ± 0.7 kcal/mol

* * *

N=NC(=C=C=O)N=O
  N#N.O=C=C=C=NO   barrier 7.7 ± 2.1 kcal/mol   energy change -70.2 ± 2.1 kcal/mol  (loss of nitrogen)
  N#N.O=CC#CN=O   barrier 14.1 ± 2.1 kcal/mol   energy change -42.5 ± 2.1 kcal/mol  (loss of nitrogen)
  N=NC1=NOC1=C=O   barrier 34.7 ± 2.1 kcal/mol   energy change -10.8 ± 2.1 kcal/mol  (ring closure (ring of 4))

* * *

BN(N)C(C)(P)C=C=C
  BN(N)[C@]1(C)P[C@H]1C=C   barrier 39.0 ± 2.1 kcal/mol   energy change -17.9 ± 0.6 kcal/mol
  BN(N)C(C)(C#C)PC   barrier 80.2 ± 0.6 kcal/mol   energy change -2.9 ± 0.6 kcal/mol

* * *

CC(C)(C)/[NH+]=C/CO
  C.CC(C)=[N+]=CCO   barrier 86.4 ± 0.6 kcal/mol   energy change 27.2 ± 0.6 kcal/mol  (loss of methane)
  C.C[C+](C)N[C]CO   barrier 106.0 ± 0.6 kcal/mol   energy change 77.8 ± 0.6 kcal/mol  (loss of methane)

* * *

CC1(C(O)(O)F)CC1
  CC1(C(=O)O)CC1.F   barrier 29.3 ± 0.6 kcal/mol   energy change -3.4 ± 0.6 kcal/mol  (loss of hydrogen fluoride)
  CC1(C(=O)F)CC1.O   barrier 42.3 ± 0.6 kcal/mol   energy change 2.0 ± 0.6 kcal/mol  (loss of water)
  CC[C@]1(C)O[C@@]1(O)F   barrier 57.0 ± 0.6 kcal/mol   energy change 8.7 ± 0.6 kcal/mol
  C=C(CC)C(O)(O)F   barrier 81.9 ± 2.1 kcal/mol   energy change -2.7 ± 0.6 kcal/mol

* * *

C=CSC(=O)/C=C/N
  NC(C=C=O)CC=S   barrier 48.0 ± 0.6 kcal/mol   energy change 19.7 ± 0.6 kcal/mol  ([3,3] sigmatropic shift)

* * *

CN1SC1=O.O=C=C=C(S)S
  CN1C(=S)OC(=O)C1=C(S)S   barrier 9.8 ± 0.8 kcal/mol   energy change -82.2 ± 0.8 kcal/mol